Easiest reactions found, calculated (gas phase, no zero-point energy; relative to separate molecules; products apart, ions in contact; closed-shell steps only; machine-learned potential)

reaction, barrier, reaction energy (kcal/mol)
CC1(C2=CS2)CP1>>CC12CP1CC2=S  23.5 ± 0.5  -46.1 ± 0.5
CC1(C2=CS2)CP1>>C=P.CC#CC=S  34.0 ± 0.5  12.3 ± 0.5
CC1(C2=CS2)CP1>>CC1(C=C=S)CP1  38.7 ± 0.5  -26.1 ± 0.5
O=C1NC1O.ONC(S)CS>>[O-]C1([NH+](O)C(S)CS)NC1O  -2.9 ± 0.8  -6.6 ± 0.8
O=C1NC1O.ONC(S)CS>>ON[C@@H](S)CS[C@@]1(O)N[C@@H]1O  33.0 ± 0.8  -16.8 ± 0.8
O=C1NC1O.ONC(S)CS>>O=C/[NH+]=C/O.ONC(S)C[S-]  41.8 ± 2.1  22.9 ± 2.1
C=C=C1C(=C)[C@@H](O)O[C@@]1(N)O>>C=C=C(C(=C)C(O)O)C(N)=O  33.7 ± 0.8  -11.3 ± 0.8
C=C=C1C(=C)[C@@H](O)O[C@@]1(N)O>>C=C=C(C(=C)C(O)O)C(=N)O  45.4 ± 0.8  1.3 ± 0.8
C=C=C1C(=C)[C@@H](O)O[C@@]1(N)O>>C=C=C(C(=C)C=O)C(N)(O)O  49.6 ± 0.8  4.0 ± 0.8
C=C=C1C(=C)[C@@H](O)O[C@@]1(N)O>>C=C=C1C(=C)C(O)OC1=N.O  54.8 ± 0.8  9.9 ± 0.8
FC1(Cl)OCCCS1>>O=C(F)SCCCCl  55.6 ± 0.6  -16.8 ± 0.6
FC1(Cl)OCCCS1>>O=C(Cl)SCCCF  69.2 ± 0.6  -9.6 ± 0.6
FC1(Cl)OCCCS1>>FC(=S)OCCCCl  69.5 ± 0.6  4.0 ± 0.6
FC1(Cl)OCCCS1>>CC1CS1.O=C(F)Cl  72.1 ± 0.6  10.4 ± 0.6
FC1(Cl)OCCCS1>>C=CCSC(O)(F)Cl  73.2 ± 0.6  11.6 ± 0.6
FC1(Cl)OCCCS1>>C=CCOC(F)(S)Cl  78.4 ± 2.1  21.9 ± 0.6
FC1(Cl)OCCCS1>>FCCCOC(=S)Cl  85.9 ± 0.6  8.1 ± 0.6
FC1(Cl)OCCCS1>>C[C@@H]1CO[C@](F)(Cl)S1  93.0 ± 0.6  -0.9 ± 0.6
CC1=COCC(N)O1>>CC(=O)COCC=N  44.7 ± 0.6  8.4 ± 0.6
CC1=COCC(N)O1>>C/C(O)=C/OCC=N  49.0 ± 0.6  12.7 ± 0.6
CC1=COCC(N)O1>>C=CN.CC(=O)C=O  49.6 ± 0.6  15.2 ± 0.6
CC1=COCC(N)O1>>C/C(O)=C/O/C=C/N  62.6 ± 0.6  16.8 ± 0.6
CC1=COCC(N)O1>>CO/C=C(/C)OC=N  107.5 ± 0.6  18.9 ± 0.6
S=C(Br)C1(Cl)NCS1>>Cl.S=C(Br)C1=NCS1  20.3 ± 0.6  7.7 ± 0.6
S=C(Br)C1(Cl)NCS1>>Cl[C@@]12NCS[C@]1(Br)S2  25.9 ± 0.6  -10.7 ± 0.6
S=C(Br)C1(Cl)NCS1>>S=C(Br)/C(Cl)=[NH+]\C[S-]  30.9 ± 2.1  25.1 ± 2.1
S=C(Br)C1(Cl)NCS1>>C=[NH+]C([S-])(Cl)C(=S)Br  31.2 ± 0.6  18.1 ± 0.6
S=C(Br)C1(Cl)NCS1>>S=C(Br)/C(Cl)=[NH+]/C[S-]  33.4 ± 2.1  19.0 ± 2.1
S=C(Br)C1(Cl)NCS1>>C=N.S=C(Cl)C(=S)Br  53.3 ± 2.1  20.2 ± 0.6
Cl[C@@H]1N[C@@H]2CCC[C@H]1C2>>C1=N[C@@H]2CCC[C@H]1C2.Cl  15.8 ± 0.6  17.5 ± 0.6
Cl[C@@H]1N[C@@H]2CCC[C@H]1C2>>N[C@@H](Cl)[C@@H]1CC=CCC1  76.6 ± 0.6  4.5 ± 0.6
Cl[C@@H]1N[C@@H]2CCC[C@H]1C2>>C[C@@H]1CCCC=N[C@H]1Cl  110.8 ± 0.6  13.3 ± 0.6
CCCC(=C=O)N(CC)CC>>C=C.CCC/C(C=O)=N/CC  55.5 ± 0.8  13.0 ± 0.8
CCCC(=C=O)N(CC)CC>>CCC=C=C=O.CCNCC  67.3 ± 0.8  27.4 ± 0.8
CCCC(=C=O)N(CC)CC>>C=CC.CCN(C#CO)CC  67.6 ± 0.8  52.7 ± 0.8